Calculated reaction energies (electronic energies, gas phase; reactants and products apart; closed-shell steps only; ±0.6 kcal/mol)

reaction, reaction energy (kcal/mol)
COCC(CN)Cc1ccco1 -> COC[C@H]1CN[C@@]2(CC=CO2)C1 | 0.8
COCC(CN)Cc1ccco1 -> COCC(CN)CC=C=CC=O | 31.5
COCC(CN)Cc1ccco1 -> C=O.CC(CN)Cc1ccco1 | 9.0
CCC1=CC=[PH]=C1CC -> CCC1=CCP=C1CC | -3.3
CCC1=CC=[PH]=C1CC -> CCC1=CC=PC1CC | -0.6
CCC1=CC=[PH]=C1CC -> CCC1=CCPC12CC2 | 12.8
CCC1=CC=[PH]=C1CC -> C/C=C1\PCC=C1CC | 1.2
CC/C=C/c1cccs1 -> c1csc(C2CCC2)c1 | 7.8
CC/C=C/c1cccs1 -> C/C=C\C=C1/CC=CS1 | 17.6
C#CC1CC=N1.CB(O)CBr -> C=C(OB(C)CBr)C1CC=N1 | -29.2